Calculated reactions (gas phase, electronic energies; relative to separate molecules; from a machine-learned potential)

Reactions of CO[C@]1(C=S)C[C@@H]1C

| product | barrier (kJ/mol) | kind |
|---|---|---|
| COC1=CSC(C)C1 | 140 ± 9 | [1,3] shift of a group |
| C=O.CC1C/C1=C\S | 226 ± 2 | loss of formaldehyde |

Reactions of C/C=C1/C/C1=C\CN

| product | barrier (kJ/mol) | kind |
|---|---|---|
| C=CC1=C(CCN)C1 | 197 ± 2 | [1,5] hydrogen shift |
| CCC1=C(C2CN2)C1 | 296 ± 2 |  |

Reactions of N/C(F)=C/C=S.NC1CC1(F)F

| product | barrier (kJ/mol) | kind |
|---|---|---|
| N[C@](F)(/C=C\S)N[C@@H]1CC1(F)F | 48 ± 4 | addition |
| N[C@](F)(/C=C\S)[C@@]1(N)CC1(F)F | 175 ± 4 | addition |
| N[C@](F)(CC=S)N[C@H]1CC1(F)F | 187 ± 4 | addition |
| N[C@H](F)/C=C\SN[C@@H]1CC1(F)F | 239 ± 4 | addition |
| N[C@](F)(CC=S)[C@@]1(N)CC1(F)F | 336 ± 4 | addition |

Reactions of CC(Br)N(C)O.O=C1NN2CN12

| product | barrier (kJ/mol) | kind |
|---|---|---|
| C[C@H](Br)N(C)O[C@@]1(O)NN2CN21 | 165 ± 4 | addition |